Calculated reaction energies (gas phase, electronic energies; products apart; ±0.6 kcal/mol)

From C[C@@H]1CN[C@@](F)(CN)C1
1. CC1CN=C(CN)C1.F; ΔE 11.5 kcal/mol  (loss of hydrogen fluoride)
2. CC1CN=C(F)C1.[CH2-][NH3+]; ΔE 85.5 kcal/mol
3. C[C@@H]1C[NH2+][C@@](F)([CH-]N)C1; ΔE 70.5 kcal/mol  ([1,3] hydrogen shift)
4. CC(C)C/N=C(\F)CN; ΔE 10.5 kcal/mol